[4+2] cycloaddition: 6 computed examples (electronic energies, gas phase; relative to separate molecules; machine-learned potential, ±4 kJ/mol)

(barrier, reaction energy; kJ/mol)
C=C1PCC1=S.OC#CC1CC1 | OC1=C(C2CC2)SC2=C(C1)PC2 | 69 | -291
N#CC(=S)SN.OC1=CON1 | NSC1=C=N[C@@]2(O)NO[C@H]2S1 | 92 | -28
C=CC(=N)CO.CC/C(F)=N/C | CCC1(F)NC(CO)=CCN1C | 106 | -108
CC(=N)CCO.NC1=C(C=O)ON1 | C[C@@]1(CCO)N[C@]2(N)NOC2=CO1 | 117 | -26
ClC1CC=CO1.O=CC(=O)S | SC1=CO[C@@H]2C[C@@H](Cl)O[C@@H]2O1 | 174 | -34
CC(C=N)C=S.N=C1C=NCO1 | C[C@@H](C=N)[C@H]1NC2=CN(CO2)S1 | 225 | +178